Calculated reactions, lowest barriers found (gas phase, electronic energies; reactants and products apart; closed-shell steps only)

C=C=C(C)C1(C)OC1=O
1. C=C1OC(=O)C(C)=C1C; Ea = 102 ± 2 kJ/mol, ΔE -234 ± 2 kJ/mol
2. C=C=C(C)C(C)=O.[C-]#[O+]; Ea = 124 ± 2 kJ/mol, ΔE -67 ± 2 kJ/mol
3. C=C=C(C)C(=C)C(=O)O; Ea = 152 ± 2 kJ/mol, ΔE -91 ± 2 kJ/mol
4. C=C1C(=O)OC(C)=C1C; Ea = 196 ± 2 kJ/mol, ΔE -214 ± 2 kJ/mol
5. C#C/C(C)=C(\C)C(=O)O; Ea = 198 ± 2 kJ/mol, ΔE -99 ± 2 kJ/mol

NCCC#CBr
1. C=C=CBr.C=N; Ea = 205 ± 2 kJ/mol, ΔE 78 ± 2 kJ/mol
2. C=CC#CBr.N; Ea = 260 ± 2 kJ/mol, ΔE 59 ± 2 kJ/mol
3. C=C=C(Br)CN; Ea = 268 ± 2 kJ/mol, ΔE -30 ± 2 kJ/mol

C=C1ON2CC12.O=CSC1CC1
1. OC(CC1=C2CN2O1)SC1CC1; Ea = 186 ± 4 kJ/mol, ΔE 112 ± 4 kJ/mol

C/C(S)=C1\NOCS1
1. C=O.CC(=S)C(=N)S; Ea = 84 ± 2 kJ/mol, ΔE -74 ± 2 kJ/mol
2. C=O.CC1(S)SC1=N; Ea = 122 ± 2 kJ/mol, ΔE -32 ± 3 kJ/mol

C=C(O)C(C)(/C=C/N)CC
1. C=C=O.CC/C(C)=C/CN; Ea = 209 ± 3 kJ/mol, ΔE 86 ± 3 kJ/mol
2. C=C=O.CC/C(C)=C\CN; Ea = 229 ± 3 kJ/mol, ΔE 86 ± 3 kJ/mol
3. CCC(C)(/C=C/N)C(C)=O; Ea = 242 ± 3 kJ/mol, ΔE -49 ± 3 kJ/mol
4. CC[C@]1(C)[C@H](C=N)[C@]1(C)O; Ea = 272 ± 3 kJ/mol, ΔE 9 ± 3 kJ/mol
5. C=C(O)C(C)(CC)CC=N; Ea = 286 ± 3 kJ/mol, ΔE -5 ± 3 kJ/mol
6. C=C(O)C(C)(/[C-]=C/[NH3+])CC; Ea = 306 ± 3 kJ/mol, ΔE 284 ± 3 kJ/mol
7. C=C=O.CCC(C)/C=C/N; Ea = 372 ± 3 kJ/mol, ΔE 72 ± 3 kJ/mol

C/C=C1\CCNCN1
1. C=NCCC(=N)CC; Ea = 226 ± 2 kJ/mol, ΔE 29 ± 2 kJ/mol
2. C=N/C(=C/C)CCN; Ea = 262 ± 2 kJ/mol, ΔE 55 ± 2 kJ/mol
3. C=NCC/C(N)=C\C; Ea = 269 ± 2 kJ/mol, ΔE 46 ± 2 kJ/mol
4. CC1CNCCC1=N; Ea = 297 ± 9 kJ/mol, ΔE -40 ± 2 kJ/mol
5. C/C=C1\[CH-]C[NH2+]CN1; Ea = 307 ± 2 kJ/mol, ΔE 270 ± 2 kJ/mol
6. C/C=C1\[CH-]CNC[NH2+]1; Ea = 330 ± 2 kJ/mol, ΔE 246 ± 2 kJ/mol
7. C=NCN/C(C)=C/C; Ea = 453 ± 2 kJ/mol, ΔE 67 ± 2 kJ/mol

C[C@H]1CCC=C[C@H](N)N1C
1. CC1CC=CC=CN1C.N; Ea = 226 ± 3 kJ/mol, ΔE 17 ± 3 kJ/mol
2. CNC(C)CC/C=C\C=N; Ea = 230 ± 3 kJ/mol, ΔE 34 ± 3 kJ/mol
3. C=CCCC(C)N(C)C=N; Ea = 309 ± 3 kJ/mol, ΔE 2 ± 3 kJ/mol
4. C[C@H]1CCC[C@@H]2N[C@@H]2N1C; Ea = 332 ± 3 kJ/mol, ΔE 42 ± 3 kJ/mol

N/C=C1\C(=S)CC1(F)P
1. N=CC1=C(S)CC1(F)P; Ea = 64 ± 3 kJ/mol, ΔE 44 ± 3 kJ/mol
2. C=C(S)/C(C=N)=C(/F)P; Ea = 178 ± 3 kJ/mol, ΔE 46 ± 3 kJ/mol
3. F.N/C=C1\C(=S)C=C1P; Ea = 231 ± 3 kJ/mol, ΔE 83 ± 3 kJ/mol
4. N[C@H]1P[C@@]2(F)CC(S)=C12; Ea = 242 ± 3 kJ/mol, ΔE 128 ± 3 kJ/mol
5. NC[C@]12P[C@@]1(F)CC2=S; Ea = 264 ± 9 kJ/mol, ΔE 67 ± 3 kJ/mol